Loss of ammonia, calculated (gas phase, no zero-point energy; products apart; closed-shell steps only; machine-learned potential, ±0.6 kcal/mol)

(reaction energy; kcal/mol)
NC(O)(C=O)OCO>>N.O=CC(=O)OCO  2.4
CC[C@@H](O)[C@@](N)(O)C=O>>CCC(O)C(=O)C=O.N  13.9
C=N[C@@]1(SC)O[C@]1(N)O>>C=N/C(=[S+]/C)C(=O)[O-].N  5.5
CC1=NC(N)CCC1>>CC1=CCCC=N1.N  18.2
C[C@@H]1[C@@H](C)C=C[C@@H]1N>>CC1=CC=CC1C.N  9.0
C/C(CO)=C(/F)CN>>C=C(F)C(=C)CO.N  11.8
CCCC1=NC(N)CC1>>CC/C=C1\CCC=N1.N  18.1
CCCC1=NC(N)CC1>>CC/C=C1/CCC=N1.N  18.4
CCC1(N)CCON1>>CCC1=CCON1.N  19.9
C/N=C/CCC(C)N>>C/C=C\C/C=N/C.N  16.0
CC[C@@H](Br)[C@](C)(N)F>>C=C(F)C(Br)CC.N  25.4
C/C(F)=C(\Br)C(N)=O>>C=C(F)C(Br)=C=O.N  40.8